Calculated relative energies of isomers, kcal/mol (gas phase, no zero-point energy; best shapes found; machine-learned potential, ±0.3 kcal/mol)

isomer,energy
C=C1OC(C)OC1=C,0.0
C=COC(=C)C(C)=O,7.7
C=C1OCCOC1=C,12.8
C=C=C(C)OCC=O,28.4